Calculated start, saddle point and product (electronic energies, gas phase; ±0.3 kcal/mol)

C#CCC(=O)COC → COCc1ccco1

16
reactant, positions in Å
C -0.3 1.3 -3.9
C -0.6 0.9 -2.8
C -0.9 0.4 -1.5
C 0.3 0.1 -0.6
O 1.4 -0.1 -1.1
C 0.0 -0.1 0.8
O 1.1 -0.7 1.5
C 0.9 -0.8 2.9
H -0.1 1.6 -4.9
H -1.5 -0.5 -1.5
H -1.5 1.1 -0.9
H -0.2 0.9 1.3
H -0.9 -0.8 0.9
H 0.0 -1.5 3.1
H 0.7 0.2 3.4
H 1.8 -1.3 3.3

16
transition state, 57.8 kcal/mol above the reactant
C 0.0 1.3 -2.5
C -1.4 1.1 -2.6
C -1.6 0.6 -1.2
C -0.4 0.4 -0.5
O 0.6 0.9 -1.3
C -0.0 -0.1 0.8
O 1.0 -1.0 0.7
C 1.5 -1.5 2.0
H 0.7 1.6 -3.2
H -2.6 0.2 -0.8
H -1.7 1.7 -1.3
H 0.2 0.7 1.5
H -0.9 -0.6 1.3
H 0.7 -2.0 2.5
H 1.7 -0.6 2.7
H 2.3 -2.1 1.9

16
product, -33.5 kcal/mol relative to the reactant
C 0.0 1.9 -2.0
C -1.3 1.5 -2.1
C -1.5 0.6 -1.0
C -0.3 0.6 -0.3
O 0.6 1.4 -0.9
C 0.1 -0.2 0.9
O 0.9 -1.3 0.6
C 1.3 -2.0 1.7
H 0.6 2.6 -2.5
H -2.4 0.1 -0.7
H -2.0 1.8 -2.8
H 0.6 0.5 1.6
H -0.8 -0.5 1.4
H 0.5 -2.4 2.3
H 1.9 -1.3 2.4
H 1.9 -2.8 1.4

Changing bonds at start, saddle and product (Å; atoms numbered as listed): C3–H11 1.09, 1.17, 2.26; C1–O5 3.58, 1.40, 1.36; C2–H11 2.10, 1.48, 1.08